Easiest reactions found, calculated (gas phase, no zero-point energy; products apart; closed-shell steps only; ±3 kJ/mol)

C/C=N/CCC(C)(O)CN

| product | barrier (kJ/mol) | reaction energy (kJ/mol) |
|---|---|---|
| C=C(CN)CC/N=C/C.O | 296 | 77 |
| C/C=N/CC/C(C)=C/N.O | 306 | 54 |
| C.C/C=N/CCC(=O)CN | 371 | 37 |
| C/C=N/CC.CC(=O)CN | 375 | 49 |